[1,3] hydrogen shift, calculated barrier and reaction energy (gas phase, no zero-point energy; closed-shell steps only; machine-learned potential, ±0.5 kcal/mol)

(barrier, reaction energy; kcal/mol)
- NC(=S)CCCl → N/C(S)=C\CCl: 54, +16
- NC(=S)Cc1ccccc1 → [NH3+]/C([S-])=C\c1ccccc1: 79, +35
- Cn1cc(S)nc1N=O → Cn1cc([S-])[nH]c1=[N+]=O: 37, 0
- NC(=S)CCCl → [NH3+]/C([S-])=C/CCl: 74, +36
- NC(=S)CC1CC1 → N=C(S)CC1CC1: 39, +11
- CC(C)(F)CC(=O)O/C=C/N → CC(C)(F)CC(=O)OCC=N: 63, -3
- NC(=S)CC1CC1 → [NH3+]/C([S-])=C\C1CC1: 80, +37
- C/C=C(/O)N([SiH3])CCl → CCC(=O)N([SiH3])CCl: 47, -25
- COc1ccc(CC(N)=S)cc1 → COc1ccc(CC(=N)S)cc1: 38, +11
- C=C([O-])c1ccc(C)cc1 → [CH-]=C(O)c1ccc(C)cc1: 59, +38